Calculated reactions, lowest barriers found (electronic energies, gas phase; relative to separate molecules; products apart, ions in contact; closed-shell steps only; machine-learned potential)

C[C@H](CCC=S)[C@@H](N)F

| product | barrier (kJ/mol) | reaction energy (kJ/mol) | kind |
|---|---|---|---|
| C[C@@H]1CC[C@@H]([S-])[NH2+][C@H]1F | 48 ± 3 | 37 ± 3 | ring closure (ring of 6) |
| CC(C=N)CCC=S.F | 194 ± 3 | 65 ± 3 | loss of hydrogen fluoride |
| C[C@@H]1CCCSN[C@H]1F | 240 ± 3 | -26 ± 3 |  |
| C[C@H](C/C=C/S)[C@@H](N)F | 248 ± 3 | 2 ± 3 | [1,3] hydrogen shift |
| C[C@@]1([C@@H](N)F)CC[C@@H]1S | 334 ± 3 | 3 ± 3 |  |

CC/C=C(/Br)C(=N)CN

| product | barrier (kJ/mol) | reaction energy (kJ/mol) | kind |
|---|---|---|---|
| C=N.CCCC(Br)=C=N | 263 ± 3 | 146 ± 3 |  |

CNN(C)/C=C/C=N\N

| product | barrier (kJ/mol) | reaction energy (kJ/mol) | kind |
|---|---|---|---|
| C/N=C\C/C=N\N.C=N | 206 ± 3 | 12 ± 3 |  |
| C[NH2+]N(C)/[C-]=C/C=N\N | 272 ± 3 | 270 ± 3 | [1,3] hydrogen shift |
| CNN(C)/C=C/[CH-][NH+]=N | 279 ± 3 | 86 ± 3 | [1,2] hydrogen shift |

O=C=C(S)OC(=O)Cl

| product | barrier (kJ/mol) | reaction energy (kJ/mol) | kind |
|---|---|---|---|
| O=C(O)Cl.O=C=C=S | 157 ± 2 | 103 ± 9 |  |
| O=C(Cl)OC1SC1=O | 189 ± 2 | -32 ± 2 |  |
| O=CC(=S)OC(=O)Cl | 233 ± 9 | -35 ± 2 | [1,3] hydrogen shift |
| O=C=S.O=CCl.[C-]#[O+] | 245 ± 9 | -123 ± 2 |  |
| O=C1OC(Cl)OC1=S | 263 ± 2 | -79 ± 3 |  |

F/C=C\C(S)N1OS1.S/C=N\CCCl

| product | barrier (kJ/mol) | reaction energy (kJ/mol) | kind |
|---|---|---|---|
| F/C=C\[C@H](S[C@@H](S)NCCCl)N1OS1 | 152 ± 4 | -60 ± 4 | addition |

CB/C=C(/N)O.CCOC1SS1

| product | barrier (kJ/mol) | reaction energy (kJ/mol) | kind |
|---|---|---|---|
| C=S=S.CCOB(C)/C=C(/N)O | 171 ± 4 | -117 ± 4 |  |
| CBC[C@](N)(O)[C@H](C)OC1SS1 | 331 ± 4 | -31 ± 4 | addition |

NCC(O)/C=C/C(=O)CCO

| product | barrier (kJ/mol) | reaction energy (kJ/mol) | kind |
|---|---|---|---|
| C=N.O=C(C/C=C/O)CCO | 212 ± 3 | 113 ± 3 |  |
| O=C(CCO)C[C@H]1NC[C@@H]1O | 249 ± 3 | 45 ± 3 |  |
| NC[C@H](O)[C@H]1CC(=O)CCO1 | 252 ± 3 | -27 ± 3 |  |
| NC[C@H](O)C[C@H]1OCCC1=O | 299 ± 3 | -26 ± 3 |  |
| N/C=C/C=C/C(=O)CCO.O | 314 ± 3 | 16 ± 3 | loss of water |
| C=O.CC(=O)/C=C/C(O)CN | 412 ± 3 | 89 ± 3 | loss of formaldehyde |

C/C=C(/CCC=N)C(C)N

| product | barrier (kJ/mol) | reaction energy (kJ/mol) | kind |
|---|---|---|---|
| C[C@H]1N=CCC[C@@H]1[C@H](C)N | 381 ± 3 | -68 ± 3 |  |
| C[C@H](N)[C@@H]1CCC=N[C@H]1C | 394 ± 3 | -66 ± 3 |  |
| C/C=C/CCC=N.CC=N | 426 ± 3 | 74 ± 3 |  |

CCC(O)(Cl)C(N)=C=N

| product | barrier (kJ/mol) | reaction energy (kJ/mol) | kind |
|---|---|---|---|
| CCC(=O)C(N)=C=N.Cl | 92 ± 3 | 18 ± 3 | loss of hydrogen chloride |
| CCC(=O)C(=N)C=N.Cl | 154 ± 3 | -16 ± 3 | loss of hydrogen chloride |
| CC/C(Cl)=C(/N)C#N.O | 235 ± 3 | -57 ± 3 | loss of water |

C#CC/C=[N+](/C)COC

| product | barrier (kJ/mol) | reaction energy (kJ/mol) | kind |
|---|---|---|---|
| C=C=C/C=[N+](/C)COC | 250 ± 3 | -49 ± 3 | [1,3] shift of a group |
| C=C1CC=[N+](C)C1.C=O | 346 ± 3 | -159 ± 3 | loss of formaldehyde |
| C#CCC=[N+](C)C.C=O | 439 ± 9 | -6 ± 3 | loss of formaldehyde |

COC1NS1.O=C1NCCS1

| product | barrier (kJ/mol) | reaction energy (kJ/mol) | kind |
|---|---|---|---|
| COC1SN1C(=O)SCCN | 187 ± 3 | 15 ± 3 |  |
| CO/C=N/SSCCNC=O | 303 ± 9 | -92 ± 3 |  |

CC(C)(C)[O+]=C=NCC(N)=O

| product | barrier (kJ/mol) | reaction energy (kJ/mol) | kind |
|---|---|---|---|
| CC(C)(C)OC1=NCC(=O)[NH2+]1 | 107 ± 3 | 37 ± 3 | ring closure (ring of 5) |
| C=N/C=[O+]\C(C)(C)C.N=C=O | 277 ± 3 | 86 ± 3 | loss of isocyanic acid |